Easiest reactions found, calculated (gas phase, no zero-point energy; products apart)

{"reactant": "CC1(Cl)NC(=O)C1=S", "reactions_kj_mol": [{"product": "CC1=NC(=O)C1=S.Cl", "barrier": 171, "reaction_energy": 91, "error": 2, "type": "loss of hydrogen chloride"}, {"product": "C=C1NC(=O)C1=S.Cl", "barrier": 184, "reaction_energy": 79, "error": 2, "type": "loss of hydrogen chloride"}, {"product": "CC(Cl)=C=S.N=C=O", "barrier": 254, "reaction_energy": 61, "error": 2, "type": "retro-[2+2] cycloaddition"}, {"product": "CC1(Cl)N=C(O)C1=S", "barrier": 269, "reaction_energy": 52, "error": 2, "type": "[1,3] hydrogen shift"}]}

{"reactant": "CCC(C)(F)N=S", "reactions_kj_mol": [{"product": "C/C(F)=N/S.C=C", "barrier": 163, "reaction_energy": 29, "error": 9, "type": "loss of ethylene"}, {"product": "C/C(F)=N\\S.C=C", "barrier": 163, "reaction_energy": 41, "error": 9, "type": "loss of ethylene"}, {"product": "C=C(CC)N=S.F", "barrier": 238, "reaction_energy": 64, "error": 9, "type": "loss of hydrogen fluoride"}, {"product": "C/C=C(\\C)N=S.F", "barrier": 241, "reaction_energy": 48, "error": 9, "type": "loss of hydrogen fluoride"}, {"product": "C/C=C(/C)N=S.F", "barrier": 264, "reaction_energy": 47, "error": 9, "type": "loss of hydrogen fluoride"}]}